Lowest calculated barriers found (gas phase, no zero-point energy; reactants and products apart)

CC(=O)C1CC1.c1ccoc1
* C[C@@]1(C2CC2)O[C@@H]2C=C[C@H]1O2, barrier 31.2 ± 0.5 kcal/mol   reaction energy +9.8 ± 0.4 kcal/mol
* C=C(OC1C=COC1)C1CC1, barrier 50.0 ± 0.4 kcal/mol   reaction energy +16.5 ± 0.4 kcal/mol
* O=C(CC1C=CCO1)C1CC1, barrier 60.8 ± 0.4 kcal/mol   reaction energy -3.4 ± 0.4 kcal/mol
* CC(=O)[C@@H]1C[C@@H]1[C@H]1C=CCO1, barrier 69.1 ± 0.5 kcal/mol   reaction energy -4.4 ± 0.4 kcal/mol

* * *

C#[N+][O-].CC(=O)c1cccs1
* CC(=O)[C@@]12C=NO[C@@H]1C=CS2, barrier 17.8 ± 0.8 kcal/mol   reaction energy -21.2 ± 0.8 kcal/mol
* C/C(O/C=N\[O-])=C1\C=CC=[S+]1, barrier 35.3 ± 2.1 kcal/mol   reaction energy +30.8 ± 2.1 kcal/mol
* C#N.CC(=O)C1=CC=CS1=O, barrier 54.7 ± 0.8 kcal/mol   reaction energy -10.4 ± 0.8 kcal/mol

* * *

C=CCOC
* C=CC.C=O, barrier 48.8 ± 0.3 kcal/mol   reaction energy +7.3 ± 0.2 kcal/mol
* COC1CC1, barrier 74.7 ± 0.3 kcal/mol   reaction energy +5.6 ± 0.2 kcal/mol
* C/C=C/OC, barrier 75.6 ± 0.3 kcal/mol   reaction energy -6.1 ± 0.2 kcal/mol
* C=C=C.CO, barrier 80.2 ± 0.2 kcal/mol   reaction energy +25.9 ± 0.2 kcal/mol
* CCCC=O, barrier 85.5 ± 0.2 kcal/mol   reaction energy -24.0 ± 0.2 kcal/mol
* C=CC[OH+][CH2-], barrier 87.9 ± 0.2 kcal/mol   reaction energy +83.3 ± 0.2 kcal/mol
* C.C=CC=O, barrier 89.9 ± 2.0 kcal/mol   reaction energy -4.7 ± 0.2 kcal/mol

* * *

O=CCO.[SiH4]
* OCCO[SiH3], barrier 33.9 ± 0.3 kcal/mol   reaction energy -41.3 ± 0.3 kcal/mol
* O=CCO[SiH3].[H][H], barrier 39.9 ± 0.4 kcal/mol   reaction energy -14.1 ± 0.3 kcal/mol

* * *

C/C=C(/C)C(C)=C=O
* CC1=C(C)C(C)C1=O, barrier 27.5 ± 0.3 kcal/mol   reaction energy -6.6 ± 0.4 kcal/mol
* C=C/C(C)=C(/C)C=O, barrier 29.6 ± 0.3 kcal/mol   reaction energy -2.5 ± 0.3 kcal/mol
* C/C=C1/CC1(C)C=O, barrier 57.0 ± 2.0 kcal/mol   reaction energy +14.3 ± 0.3 kcal/mol
* C=C/C(C)=C/C.[C-]#[O+], barrier 67.4 ± 0.4 kcal/mol   reaction energy -0.2 ± 0.3 kcal/mol
* CC1=C(C)C(=O)CC1, barrier 68.0 ± 0.3 kcal/mol   reaction energy -30.8 ± 0.3 kcal/mol

* * *

C=CO.NC(=O)CC=O
* NC(O)(CC=O)CC=O, barrier 26.2 ± 0.6 kcal/mol   reaction energy -8.3 ± 0.6 kcal/mol
* NC(=O)/C=C\OCCO, barrier 42.2 ± 0.6 kcal/mol   reaction energy -6.2 ± 0.6 kcal/mol
* NC(=O)CC(O)/C=C/O, barrier 54.4 ± 0.6 kcal/mol   reaction energy -16.1 ± 0.6 kcal/mol